Calculated reactions (gas phase, electronic energies; relative to separate molecules; closed-shell steps only; from a machine-learned potential)

Reactant: O=C=CCC(F)(F)F.P
Product: O=CC(P)CC(F)(F)F
Barrier: 166 ± 3 kJ/mol

Reactant: O=C=CCC(F)(F)F.P
Product: O=C(P)CCC(F)(F)F
Barrier: 205 ± 3 kJ/mol


Reactant: CC(=C=O)N(C)C.CS
Product: CS/C(O)=C(/C)N(C)C
Barrier: 122 ± 3 kJ/mol

Reactant: CC(=C=O)N(C)C.CS
Product: C/C(=C(/O)CS)N(C)C
Barrier: 311 ± 3 kJ/mol


Reactant: NC(=O)C(=O)C(=O)c1ccc(C(F)(F)F)cc1
Product: O=C1NC2(C=CC(C(F)(F)F)=CC2)C(=O)C1=O
Barrier: 373 ± 5 kJ/mol


Reactant: CC(F)=C=O.c1cc[nH]c1
Product: C[C@H](F)C(=O)[C@@H]1C=CC=N1
Barrier: 116 ± 3 kJ/mol

Reactant: CC(F)=C=O.c1cc[nH]c1
Product: C[C@]1(F)C(=O)[C@@H]2C=C[C@H]1N2
Barrier: 120 ± 9 kJ/mol

Reactant: CC(F)=C=O.c1cc[nH]c1
Product: CC(F)C(=O)c1cc[nH]c1
Barrier: 156 ± 3 kJ/mol

Reactant: CC(F)=C=O.c1cc[nH]c1
Product: C[C@H](F)C(=O)[C@H]1C=CN=C1
Barrier: 175 ± 3 kJ/mol

Reactant: CC(F)=C=O.c1cc[nH]c1
Product: C[C@](F)(C=O)[C@H]1C=CN=C1
Barrier: 254 ± 3 kJ/mol